Isomers, calculated energies in kcal/mol (gas phase, no zero-point energy; best shapes found; ±0.6 kcal/mol)

CN[C@@H]1[SiH2]CC[C@]1(C)O  0.0
C[C@H]1CN[C@H]([SiH3])[C@@]1(C)O  8.5
CN[C@@H]1[SiH2][C@@H](C)[C@]1(C)O  17.5
C=C[C@](C)(O)[C@@H]([SiH3])NC  26.5

C[C@]1(CO)NC[C@@H](S)N1  0.0
CNC(C)(CO)NC=S  1.0
CN[C@]1(C)CO[C@@H](S)N1  7.0
CNC(C)(CO)/N=C/S  11.2
C[NH2+]C(C)(CO)/N=C/[S-]  29.7